Lowest calculated barriers found (gas phase, no zero-point energy; relative to separate molecules; ±1.4 kJ/mol)

product, barrier, reaction energy (kJ/mol)

CCC(=O)O.O=CO
CCC(O)(O)OC=O	59	9
C/C=C(/O)OC(O)O	193	117